Lowest calculated barriers found (gas phase, no zero-point energy; products apart)

From CC[C@@H](O)[C@H](O)C(=S)NC
* CCC=O.CN/C(S)=C/O, barrier 202 ± 3 kJ/mol; ΔE 154 ± 3 kJ/mol
* CC[C@H]1O[C@@](S)(NC)[C@H]1O, barrier 218 ± 3 kJ/mol; ΔE 114 ± 3 kJ/mol
* CC/C=C(/O)C(=S)NC.O, barrier 305 ± 3 kJ/mol; ΔE 53 ± 3 kJ/mol
* CC[C@@H](O)[C@H](O)/C(S)=N/C, barrier 309 ± 3 kJ/mol; ΔE 57 ± 3 kJ/mol
* CC/C(O)=C\C(=S)NC.O, barrier 339 ± 3 kJ/mol; ΔE 61 ± 3 kJ/mol

---

From CCC(O)(S)CCC=O
* CC[C@@]1(O)CC[C@@H](O)S1, barrier 156 ± 3 kJ/mol; ΔE -44 ± 3 kJ/mol
* CC[C@@]1(S)CC[C@@H](O)O1, barrier 157 ± 3 kJ/mol; ΔE -28 ± 3 kJ/mol
* CCC(=S)CCC=O.O, barrier 170 ± 3 kJ/mol; ΔE 44 ± 3 kJ/mol
* CCC(=O)CCC=O.S, barrier 188 ± 3 kJ/mol; ΔE 27 ± 3 kJ/mol
* C/C=C(/S)CCC=O.O, barrier 293 ± 3 kJ/mol; ΔE 62 ± 3 kJ/mol
* CCC(O)(S)C/C=C/O, barrier 301 ± 3 kJ/mol; ΔE 38 ± 3 kJ/mol
* CCC(O)(CC)SC=O, barrier 309 ± 3 kJ/mol; ΔE -29 ± 3 kJ/mol
* CC.O=CCCC(O)=S, barrier 335 ± 3 kJ/mol; ΔE 37 ± 3 kJ/mol

---

From CCN1C=C(C)O1
* CC/N=C/C(C)=O, barrier 79 ± 2 kJ/mol; ΔE -241 ± 2 kJ/mol
* C=C.CC1C=NO1, barrier 222 ± 2 kJ/mol; ΔE 70 ± 2 kJ/mol

---

From N=C[C@@H]1ON[C@@H]2NC(O)=C21
* N=CC1ONC=C1C(=N)O, barrier 83 ± 3 kJ/mol; ΔE -144 ± 3 kJ/mol
* [NH2+]=C[C@@H]1ON[C@@H]2NC([O-])=C21, barrier 97 ± 3 kJ/mol; ΔE 47 ± 3 kJ/mol
* N=C[C@@H]1ON[C@@H]2NC(=O)[C@@H]21, barrier 244 ± 3 kJ/mol; ΔE -167 ± 3 kJ/mol
* N=C[C@@H]1ON[C@H](N)C1=C=O, barrier 255 ± 3 kJ/mol; ΔE -77 ± 3 kJ/mol

---

From O=C(S)C1CCS1
* OC(=S)C1CCS1, barrier 135 ± 2 kJ/mol; ΔE 9 ± 2 kJ/mol
* O/C(S)=C\CC=S, barrier 274 ± 9 kJ/mol; ΔE 70 ± 2 kJ/mol
* C1CSC1.O=C=S, barrier 289 ± 2 kJ/mol; ΔE -21 ± 2 kJ/mol
* O=C=CCCSS, barrier 305 ± 2 kJ/mol; ΔE 32 ± 2 kJ/mol

---

From C=C1[C@@H](C)N[C@H]1ON=O
* C=C1C=NC1C.O=NO, barrier 112 ± 3 kJ/mol; ΔE 63 ± 3 kJ/mol
* C=C(C=O)C(C)NN=O, barrier 137 ± 3 kJ/mol; ΔE -128 ± 3 kJ/mol
* C=C1C(=O)NC1C.N=O, barrier 142 ± 3 kJ/mol; ΔE -31 ± 9 kJ/mol
* C=C(N=O)C(C)NC=O, barrier 167 ± 3 kJ/mol; ΔE -154 ± 3 kJ/mol
* C[C@H]1N2[C@@H](ON=O)[C@@]12C, barrier 340 ± 3 kJ/mol; ΔE 55 ± 3 kJ/mol